Computed reactions and their energies (gas phase, no zero-point energy; relative to separate molecules; ±0.04 eV)

From F[C@@]12NC[C@@H]1O2.N=C/C=N\CS
* N=C[C@@H](NCS)N1C[C@@H]2O[C@@]21F, energy change -0.73 eV
* N[C@@H](/C=N\CS)N1C[C@@H]2O[C@@]21F, energy change -0.69 eV